Lowest calculated barriers found (gas phase, electronic energies; reactants and products apart; closed-shell steps only)

**CC(C)(CO)SC(=C=O)C[SiH3]**

| product | barrier (kcal/mol) | reaction energy (kcal/mol) |
|---|---|---|
| CC(C)(CO)SC1(C=O)C[SiH2]1 | 37.5 ± 0.8 | +1.4 ± 0.8 |
| C=C(C)CO.O=CC(=S)C[SiH3] | 54.8 ± 0.8 | +20.0 ± 0.8 |
| CC(C)=CO.O=CC(=S)C[SiH3] | 55.4 ± 2.1 | +15.6 ± 0.8 |
| CC(C)(S)CO.O=C=C=C[SiH3] | 81.0 ± 0.8 | +40.6 ± 0.8 |
| C=O.CC(C)SC(=C=O)C[SiH3] | 93.6 ± 0.8 | +20.6 ± 0.8 |

**C=C(C)C(=C)OCN**

| product | barrier (kcal/mol) | reaction energy (kcal/mol) |
|---|---|---|
| C=C(C)C(C)=O.C=N | 37.8 ± 0.6 | +7.2 ± 0.6 |
| CC1=C(OCN)CC1 | 45.8 ± 0.6 | +7.6 ± 0.6 |
| C=C(C)C(=C)O.C=N | 48.0 ± 0.6 | +18.3 ± 0.6 |

**CCC1C[S+]1[B-](F)(F)F**

| product | barrier (kcal/mol) | reaction energy (kcal/mol) |
|---|---|---|
| CCCC=S.FB(F)F | 52.9 ± 0.6 | +10.7 ± 0.6 |
| C=C(S)CC.FB(F)F | 63.5 ± 2.1 | +10.1 ± 0.6 |

**[BH3-]O[P+](O)(O)OC(=O)CNC(C)=O**

| product | barrier (kcal/mol) | reaction energy (kcal/mol) |
|---|---|---|
| BO[PH](O)(O)OC(=O)CNC(C)=O | 23.5 ± 0.9 | +12.0 ± 0.9 |

**CC1=CC(=N)CO1**

| product | barrier (kcal/mol) | reaction energy (kcal/mol) |
|---|---|---|
| CC(=O)/C=C1\CN1 | 55.9 ± 0.5 | +30.0 ± 0.5 |
| CC(=O)C1CC1=N | 68.4 ± 2.1 | +24.9 ± 0.5 |
| Cc1cc(N)co1 | 70.6 ± 0.5 | -3.5 ± 0.5 |
| C=C=CC(=N)CO | 83.8 ± 0.5 | +30.1 ± 0.5 |
| CO/C(C)=C\C#N | 98.1 ± 0.5 | +6.3 ± 0.5 |
| C=C(C)OCC#N | 104.8 ± 0.5 | +11.9 ± 0.5 |

**CC1=C[SiH2]1.OC1=CCS[C]1**

| product | barrier (kcal/mol) | reaction energy (kcal/mol) |
|---|---|---|
| C[C@]12[SiH2][C@H]1[C@]21SCC=C1O | 8.7 ± 0.7 | -48.0 ± 0.7 |
| CC1=C[Si@H]1[C@H]1SCC=C1O | 9.4 ± 0.7 | -62.1 ± 0.7 |
| C/C(C=[SiH2])=C1\SCC=C1O | 13.8 ± 0.7 | -58.5 ± 0.8 |
| CC1=CC2C[S+]([C-]=C2O)[SiH2]1 | 27.4 ± 0.8 | -43.5 ± 0.7 |

**CC(Cl)/C=C/O.N#CSCC=S**

| product | barrier (kcal/mol) | reaction energy (kcal/mol) |
|---|---|---|
| C[C@H](Cl)[C@@H](C=O)C(=N)SCC=S | 21.1 ± 0.8 | -20.5 ± 0.8 |
| C[C@H](Cl)[C@@H](C=O)/N=C/SCC=S | 37.6 ± 0.8 | -13.7 ± 0.8 |
| C/C(Cl)=C/C(O)C(=N)SCC=S | 38.9 ± 0.9 | -12.4 ± 0.8 |

**CCCN1C=CC(C)(F)O1**

| product | barrier (kcal/mol) | reaction energy (kcal/mol) |
|---|---|---|
| CCCN1OC(C)=CC1F | 33.1 ± 0.7 | +1.5 ± 0.7 |
| CCCN1C=C=C(C)O1.F | 41.2 ± 0.7 | +46.4 ± 0.7 |
| CCC/N=C/[C@H]1O[C@@]1(C)F | 44.6 ± 2.1 | -10.5 ± 0.7 |
| CCC/N=C/C(C)C(=O)F | 47.8 ± 2.1 | -40.5 ± 0.7 |
| CC/C=N\C=C/C(C)(O)F | 60.2 ± 0.7 | -26.3 ± 0.7 |
| CC/C=N/C=C\C(C)(O)F | 60.7 ± 0.7 | -29.6 ± 0.7 |